O=C=CCCl with 10 partners: lowest computed barriers found (gas phase, no zero-point energy; relative to separate molecules; from a machine-learned potential, ±0.02 eV)

| partner | products | barrier (eV) | reaction energy (eV) |
|---|---|---|---|
| formonitrile oxide | ClC/C=C1/OC=NO1 | 0.81 | -1.68 |
| methyl vinyl ether | COCCC(=O)/C=C/Cl | 1.59 | -1.13 |
| hydrogen cyanide | C=CC(=O)/N=C\Cl | 1.24 | -0.75 |
| hydrogen bromide | O=C(Br)CCCl | 0.55 | -1.30 |
| borane | BO/C=C/CCl | 0.15 | -2.53 |
| formic acid | O=COC(=O)CCCl | 0.64 | -1.10 |
| 1,3-butadiene | ClC/C=C1\CC=CCO1 | 0.92 | -1.09 |
| boron trifluoride | O=C(F)C(CCl)B(F)F | 0.69 | 0.07 |
| methanethiol | CSC(=O)CCCl | 1.29 | -1.60 |
| acetic acid | CC(=O)O/C(O)=C/CCl | 0.28 | -0.46 |